Addition, calculated reaction energy and barrier (gas phase, electronic energies; relative to separate molecules; closed-shell steps only)

(reaction energy, barrier; kcal/mol)
- S=c1occs1.[SiH3]C1=NN1 → [SiH3]C1(SC2OC=CS2)N=N1: -17.1 ± 0.7, 21.9 ± 0.7
- BrC1=CCS1.Cn1cc[nH]c1=O → CN1C=CN[C@@]1(O)[C@@]1(Br)C=CS1: 19.4 ± 0.8, 48.3 ± 0.8
- C=CCCBr.O=C=C(O)N=O → C=CC(CBr)C(=O)/C(O)=N\O: -41.5 ± 0.8, 35.7 ± 0.8
- CC#CC1CS1.FC/C=N/C=S → CC#C[C@@H]1S[C@H]1S/C=N\CCF: -20.3 ± 0.8, 45.2 ± 0.8
- C1=CC2CN2S1.C=C=N/C=C\N → C=C=NC[C@@H](N)[C@H]1C=C2CN2S1: 10.1 ± 0.9, 64.1 ± 0.9
- C#CSSNC.SCBr → CNSS[C]CSCBr: 1.6 ± 0.6, 29.2 ± 0.6
- BC(N)=C(Cl)Cl.CC1CCSO1 → [BH2-]=C([NH3+])C(Cl)(Cl)[C@@H]1CSO[C@@H]1C: -3.1 ± 0.8, 55.4 ± 0.8
- O=C=CC(P)Cl.OCC(O)CBr → O=C(C[C@@H](P)Cl)O[C@@H](CO)CBr: -37.2 ± 0.8, 45.9 ± 0.8
- CC1=CCC1.ClC1=NCO[C]1 → CC1=C[C@@H]([C@H]2OCN=C2Cl)C1: -64.6 ± 0.8, 35.1 ± 0.8
- C/C=C(\F)C=O.CPC1=C(C)S1 → CC[C@@](F)(C=O)[C@@]1(C)S/C1=P\C: -44.1 ± 0.8, 20.8 ± 0.8
- C=CC(=O)CBr.CN1NC1(C)S → CN1N(C/C=C(/O)CBr)C1(C)S: -10.4 ± 0.8, 51.7 ± 0.8
- FC#CCCBr.O=CC1OC1=O → O=C[C@@H]1O[C@]1(O)C(F)=C=CCBr: -28.2 ± 0.8, 35.6 ± 0.8
- C=C1C(=N)C1S.O=C=CC1=NN1 → C[C@@]1(N2N=C2C=C=O)C(=N)[C@H]1S: -32.9 ± 0.8, 17.4 ± 0.8
- O=C=C1N=CC1=O.SC1=CCCS1 → O=C[C@@]1([C@@H]2CCSC2=S)N=CC1=O: -41.1 ± 0.9, 35.4 ± 2.2
- NCOC=S.NSC=S → NCOC(S)NSC=S: -2.9 ± 0.6, 38.1 ± 0.7